Calculated barriers (electronic energies, gas phase; from a machine-learned potential, ±0.4 kcal/mol)

Reactions of BCC(O)CC
* OC1CBCC1.[H][H], barrier 27.3 kcal/mol  (loss of hydrogen)
* BC/C=C\C.O, barrier 71.8 kcal/mol  (loss of water)